Computed reactant, transition state and product (gas phase, no zero-point energy; ±2 kJ/mol)

CC1(C)BN=CC1 → BN=CC=C(C)C

17
reactant, positions in Å
C 1.282 1.102 -0.238
C 0.056 0.179 -0.258
C -0.329 -0.129 -1.704
B -1.106 0.839 0.590
N -1.329 0.107 1.843
C -0.552 -0.916 1.785
C 0.317 -1.094 0.571
H 1.612 1.314 0.781
H 2.114 0.634 -0.769
H 1.065 2.054 -0.726
H -1.196 -0.790 -1.760
H -0.572 0.786 -2.245
H 0.497 -0.618 -2.226
H -1.732 1.806 0.286
H -0.528 -1.643 2.598
H 1.362 -1.231 0.861
H 0.021 -2.005 0.042

17
transition state, 235 kJ/mol above the reactant
C 1.154 1.246 0.186
C 0.247 0.152 -0.323
C 0.229 0.004 -1.825
B -1.301 0.074 0.408
N -1.043 0.121 1.932
C -0.129 -0.774 1.875
C 0.037 -1.078 0.412
H 1.115 1.352 1.266
H 2.186 1.044 -0.108
H 0.863 2.195 -0.262
H -0.533 -0.709 -2.143
H 0.011 0.962 -2.297
H 1.195 -0.339 -2.197
H -2.107 0.565 -0.314
H 0.441 -1.193 2.699
H 0.146 -2.060 -0.036
H -1.530 -1.167 0.158

17
product, 24 kJ/mol relative to the reactant
C 0.529 1.258 -0.487
C 0.861 -0.198 -0.593
C 1.836 -0.552 -1.675
B -2.512 0.761 1.450
N -1.499 -0.137 1.376
C -0.588 -0.999 1.308
C 0.374 -1.157 0.212
H 0.075 1.516 0.463
H 1.436 1.847 -0.625
H -0.165 1.549 -1.279
H 2.040 -1.620 -1.704
H 1.447 -0.247 -2.648
H 2.776 -0.018 -1.529
H -2.299 1.826 1.945
H -0.498 -1.724 2.119
H 0.743 -2.168 0.087
H -3.577 0.460 1.011

Changing bonds at start, saddle and product (Å; atoms numbered as listed): C2-B4 1.58, 1.71, 4.06; C7-H17 1.09, 1.59, 4.34; B4-H17 3.11, 1.29, 1.19